Isomers by computed energy, kcal/mol (electronic energies, gas phase; best shapes found)

C=C1N=C(OC)C1=O  0.0
C#C/N=C(\C=O)OC  17.6 ± 0.6
C=C=NC(=C=O)OC  27.9 ± 0.6
COC1=C([O-])CC#[N+]1  35.9 ± 2.1
COC#COCC#N  43.8 ± 0.6

CCC1=CCC1=C(C)C  0.0
CC(C)=C1CCC12CC2  8.5 ± 0.4
CCC1=CC=C1C(C)C  36.4 ± 0.4

C=C/C(=C(/C)NN)C(C)C  0.0
C=C(C)/C(=C\C)C(C)NN  1.6 ± 0.7
C=CC(=C(C)C)C(C)NN  2.5 ± 0.7

N[C@H]1C[C@H](CO)CO1  0.0
CC(CO)COC=N  4.9 ± 0.6
N=CCC(CO)CO  8.6 ± 0.6